Calculated reaction path (electronic energies, gas phase; machine-learned potential, ±0.6 kcal/mol)

CNC1(N)C=CC=N1 → CNC1C=CN=C1N ([1,5] shift of a group)

17
reactant, positions in Å
C 1.4 1.5 -0.3
N -0.1 1.4 -0.3
C -0.6 0.2 0.0
N -2.0 0.3 0.2
C -0.4 -0.9 -1.0
C 0.3 -1.9 -0.4
C 0.5 -1.5 1.0
N 0.0 -0.4 1.3
H 1.7 2.5 -0.7
H 1.8 0.7 -1.0
H 1.8 1.3 0.7
H -0.4 2.1 0.3
H -2.5 -0.6 0.2
H -2.2 0.7 1.2
H -0.7 -0.8 -2.0
H 0.6 -2.8 -0.9
H 1.0 -2.2 1.7

17
transition state, 29.9 kcal/mol above the reactant
C 1.4 1.2 -0.2
N 0.0 0.9 -0.6
C -0.8 -0.0 0.4
N -2.1 0.6 0.6
C -0.4 -0.6 -0.9
C 0.5 -1.6 -0.6
C 0.6 -1.5 0.8
N -0.2 -0.6 1.4
H 1.6 2.2 -0.7
H 2.1 0.5 -0.6
H 1.5 1.2 0.9
H -0.5 1.6 -1.0
H -2.8 -0.1 0.5
H -2.1 0.9 1.6
H -1.0 -0.6 -1.8
H 1.1 -2.3 -1.2
H 1.3 -2.1 1.4

17
product, -5.8 kcal/mol relative to the reactant
C 1.2 1.5 -0.5
N 0.2 0.7 -1.3
C -0.8 -0.3 0.7
N -1.8 0.6 1.1
C -0.3 -0.5 -0.7
C 0.7 -1.5 -0.5
C 0.7 -1.9 0.8
N -0.3 -1.1 1.6
H 1.5 2.4 -1.0
H 2.0 0.8 -0.4
H 0.8 1.7 0.5
H -0.6 1.4 -1.5
H -2.4 0.9 0.4
H -2.2 0.5 2.0
H -1.1 -0.9 -1.3
H 1.4 -1.9 -1.3
H 1.3 -2.6 1.3

Bond lengths, start to saddle to product (Å; atoms in order): N2–C3 1.44, 1.58, 2.54; N2–C5 2.45, 1.61, 1.45